Isomers by computed energy, kcal/mol (gas phase, no zero-point energy; best shapes found; machine-learned potential, ±0.6 kcal/mol)

| isomer | energy |
|---|---|
| C=C1/C(=C\C)C1CC#N | 0.0 |
| C[C@H]1[C@]23C[C@]12[C@@H]3CC#N | 17.4 |
| C[C@@H]1CC2=C1[C@@H]2CC#N | 48.4 |

| isomer | energy |
|---|---|
| CC1=CCB(S)NC1 | 0.0 |
| C/C=C(\C)CNB=S | 19.4 |
| C=CC(=C)CNBS | 28.8 |
| C=CC1(C)CNB1S | 29.5 |
| C=NB(S)/C(C)=C\C | 32.1 |
| C/C=C(/C)CN=BS | 37.4 |
| C=CC(C)CN=BS | 39.0 |
| C=C/C(C)=[B-](/S)[NH+]=C | 56.5 |